Ring closure (ring of 6): 6 computed examples (electronic energies, gas phase; closed-shell steps only; from a machine-learned potential)

barrier in kJ/mol
C=C/C=N\C#CO | OC1=C=NC=CC1 | 134 ± 2
C=C1C=C(C(=C)C)P1 | CC1=C2C=C(CC1)P2 | 358 ± 2
C#C/C=C\C([O-])(OC)OC | COC1(OC)C=C[C-]=CO1 | 72 ± 2
CC(=N)/N=C\C(Br)=C=C(F)Cl | CC1=NC=C(Br)/C(=C(/F)Cl)N1 | 153 ± 3
N=C/C=C\N=C\O | OC1N=CC=CN1 | 53 ± 2
C=C(N)CC(=C)C(F)=C=N | C=C1CC(=[NH2+])CC([NH-])=C1F | 76 ± 3